Addition, calculated (electronic energies, gas phase; relative to separate molecules; closed-shell steps only; ±0.7 kcal/mol)

reaction energy in kcal/mol
- C#CCC#N.C=CC(=C)OC → C#CC=C=NC(C)(C=C)OC: +5
- C#N.N#CCc1ccncc1 → N#C/C=C1\C=CN=CC1C=N: +18
- C=CO.N#CCC1CC1 → O=CC/N=C/CC1CC1: -5
- N#CCc1ccccc1.NN → N#CCC1(NN)C=CC=CC1: +11
- CCO.CSCC#N → CSCC(=N)C(C)O: -14
- CBC.CC#N → C=C=[NH+][BH-](C)C: +15